Calculated start, saddle point and product (gas phase, electronic energies; from a machine-learned potential, ±0.6 kcal/mol)

CC1N=CC(F)(F)N1 → CC1N=CC(F)=N1.F (loss of hydrogen fluoride)

14
reactant, positions in Å
C 1.78 0.17 -0.41
C 0.56 0.56 0.40
N 0.19 -0.52 1.31
C -0.97 -0.93 0.98
C -1.55 -0.20 -0.20
F -2.81 0.25 0.03
F -1.70 -1.04 -1.28
N -0.62 0.82 -0.43
H 2.62 -0.02 0.26
H 2.06 0.97 -1.09
H 1.58 -0.74 -0.98
H 0.78 1.43 1.01
H -1.49 -1.73 1.49
H -0.46 1.03 -1.40

14
transition state, 47.9 kcal/mol above the reactant
C 1.68 0.12 -0.44
C 0.55 0.56 0.48
N 0.20 -0.51 1.40
C -1.01 -0.86 1.15
C -1.54 -0.02 0.08
F -2.77 0.00 -0.27
F -0.97 -0.70 -1.86
N -0.67 0.90 -0.27
H 2.54 -0.17 0.15
H 1.95 0.95 -1.09
H 1.33 -0.71 -1.06
H 0.85 1.42 1.08
H -1.54 -1.65 1.65
H -0.65 0.70 -1.34

14
product, 0.0 kcal/mol relative to the reactant
C 1.62 -0.32 -0.38
C 0.50 0.28 0.45
N 0.17 -0.59 1.59
C -1.07 -0.87 1.46
C -1.59 -0.21 0.25
F -2.83 -0.32 -0.15
F -0.37 1.87 -2.61
N -0.70 0.47 -0.35
H 2.50 -0.45 0.25
H 1.85 0.34 -1.21
H 1.32 -1.29 -0.77
H 0.79 1.25 0.85
H -1.63 -1.50 2.13
H -0.59 1.38 -1.84

Changing bonds at start, saddle and product (Å; atoms numbered as listed): C5–F7 1.37, 2.13, 3.74; N8–H14 1.01, 1.09, 1.75; F7–H14 2.42, 1.53, 0.94


O=C1C=CC(=O)N1.[Br-] → N=C([O-])/C=C\C(=O)Br

11
reactant, positions in Å
O 0.46 -0.95 2.33
C 0.36 -0.42 1.25
N 1.23 0.55 0.75
C 0.85 0.96 -0.52
O 1.43 1.79 -1.18
C -0.38 0.18 -0.85
C -0.66 -0.63 0.18
H 2.02 0.90 1.25
H -0.94 0.25 -1.77
H -1.50 -1.31 0.23
Br -3.25 -1.43 -2.03

11
transition state, 56.7 kcal/mol above the reactant
O 0.26 -0.07 2.32
C -0.35 -0.17 1.38
N 1.84 0.05 -0.12
C 1.11 0.40 -1.16
O 1.35 1.05 -2.20
C -0.32 -0.05 -1.02
C -0.99 -0.28 0.12
H 2.78 0.40 -0.27
H -0.88 -0.13 -1.94
H -2.04 -0.53 0.22
Br -2.91 -0.53 2.65

11
product, 46.5 kcal/mol relative to the reactant
O 0.01 0.78 1.92
C -0.89 0.24 1.39
N 2.01 -0.58 -0.27
C 1.19 0.23 -0.87
O 1.34 1.31 -1.49
C -0.24 -0.22 -0.92
C -1.19 -0.19 0.04
H 2.95 -0.18 -0.37
H -0.57 -0.54 -1.91
H -2.20 -0.50 -0.14
Br -2.55 -0.21 2.59

Changing bonds at start, saddle and product (Å; atoms numbered as listed): C2–N3 1.39, 2.66, 3.45; C2–Br11 4.98, 2.88, 2.09


C/C(CCN=O)=N/N → C=C(CCN[O-])N=[NH2+] ([1,5] hydrogen shift)

17
reactant, positions in Å
C 0.20 -1.93 -0.37
C 0.53 -0.57 0.18
C 0.30 0.61 -0.72
C -1.16 0.86 -1.06
N -2.02 1.39 0.03
O -1.42 1.69 1.04
N 1.02 -0.54 1.36
N 1.36 0.70 1.89
H 0.67 -2.07 -1.35
H 0.55 -2.70 0.31
H -0.88 -2.05 -0.51
H 0.75 1.51 -0.31
H 0.80 0.40 -1.66
H -1.68 -0.03 -1.40
H -1.28 1.61 -1.85
H 0.63 1.39 1.74
H 1.49 0.57 2.88

17
transition state, 41.1 kcal/mol above the reactant
C -0.13 -1.69 -0.10
C 0.63 -0.51 0.18
C 0.48 0.59 -0.83
C -1.04 0.66 -1.16
N -1.83 0.11 -0.04
O -1.59 0.72 1.04
N 1.12 -0.40 1.38
N 1.76 0.75 1.73
H -0.23 -2.00 -1.13
H -0.16 -2.46 0.66
H -1.54 -1.01 0.01
H 0.83 1.55 -0.47
H 1.04 0.37 -1.74
H -1.28 0.08 -2.05
H -1.37 1.69 -1.30
H 1.40 1.60 1.31
H 1.78 0.82 2.74

17
product, 25.6 kcal/mol relative to the reactant
C 0.90 -1.97 -0.59
C 0.75 -0.75 -0.00
C 0.51 0.47 -0.85
C -0.99 0.71 -1.02
N -1.68 0.82 0.25
O -1.38 1.78 1.05
N 0.74 -0.71 1.36
N 0.85 0.51 1.93
H 0.90 -2.07 -1.66
H 1.03 -2.85 0.02
H -2.10 -0.00 0.67
H 0.98 1.36 -0.41
H 0.95 0.33 -1.83
H -1.45 -0.12 -1.55
H -1.18 1.63 -1.57
H 0.33 1.29 1.51
H 0.69 0.44 2.92

Bond lengths, start to saddle to product (Å; atoms in order): C1–H11 1.09, 1.56, 3.80; N5–H11 3.67, 1.16, 1.01